Loss of hydrogen chloride, calculated barrier and reaction energy (gas phase, no zero-point energy; products apart; closed-shell steps only; machine-learned potential, ±2 kJ/mol)

(barrier, reaction energy; kJ/mol)
- CC(O)(Cl)SCN → CC(=O)SCN.Cl: 102, 3
- CCC/C(C)=C(/Cl)N=O → C=C(C#[N+][O-])CCC.Cl: 225, 50
- CCN/C(Cl)=C(/C)Cl → CCN=C=C(C)Cl.Cl: 175, 106
- C=C(Cl)CNC → C=C=CNC.Cl: 313, 120
- COC[C@@]1(O)OC[C@@]1(C)Cl → COCC1(O)OC=C1C.Cl: 277, 106
- CCN/C(Cl)=C(/C)Cl → C=C=C(Cl)NCC.Cl: 291, 147
- [SiH3][C@@]1(Cl)C[C@@H](S)S1 → Cl.[SiH3]C1=CC(S)S1: 185, 71
- C[C@@H]1NCOC[C@H]1Cl → CC1C=COCN1.Cl: 259, 72
- CC[C@@H](C)C[C@H](C)Cl → C/C=C\C(C)CC.Cl: 231, 84
- N#C[C@@]1(Cl)C[C@]1(S)CCl → Cl.N#CC1=CC1(S)CCl: 323, 153